[1,4] shift of a group, calculated reaction energy and barrier (gas phase, electronic energies; closed-shell steps only; machine-learned potential, ±2 kJ/mol)

(reaction energy, barrier; kJ/mol)
[CH+]1CCCC(C2CC2)C1>>[CH+]1CC[C@H]2CCC[C@@H]1C2  -117  30
C=C(C)C/C([O-])=C/C(C)=O>>C=[C-]CC(=O)C(C)C(C)=O  +223  445
COCC(N)=C(C)C>>CC(C)(C)C(=[NH2+])C[O-]  +125  327
NN(CCl)C1=CS1>>[S-]C1=C[NH2+]N1CCl  -13  81